Isomers by computed energy, kcal/mol (gas phase, no zero-point energy; best shapes found)

C=C(CCl)C(=O)OC  0.0
OC1=C(CCl)COC1  14.2 ± 0.6
C=C(COC)C(=O)Cl  14.4 ± 0.6
COCC(=C=O)CCl  26.4 ± 0.6

NC(=O)C(=O)Cc1ccccc1  0.0
N=C(O)C(=O)Cc1ccccc1  13.9 ± 0.8
[NH2+]=C(O)/C([O-])=C\c1ccccc1  34.7 ± 0.9
NC(=O)C1=C[C@@H]2C=CC=C[C@H]2O1  42.7 ± 0.8
N=C1O[C@@H]2C=CC=C[C@H]2CC1=O  44.6 ± 0.8

CC(C#N)N(C)CC[SiH2]O  0.0
C[C@@H](C#N)N(C)C[C@@H](O)[SiH3]  46.5 ± 0.7
CC(=C=N)N(C)CC(O)[SiH3]  71.8 ± 0.7

C[Si]1(C)CC(O)=C(Br)C1  0.0
C[Si](C)(C)/C=C\C(=O)Br  0.8 ± 0.6
C[Si](C)(C)CC(Br)=C=O  16.8 ± 0.6
C[Si](C)(C)OC1=C(Br)C1  27.5 ± 0.6

C=C/C=C(\O)C(=O)F  0.0
O=C(F)C1=CCCO1  0.5 ± 0.6
O=C(F)C(=O)C1CC1  7.0 ± 0.6
O=C(F)C(O)=C1CC1  21.6 ± 0.6

C=C(CCC)C(=O)O  0.0
O=C1CCCC1CO  3.7 ± 0.3
CCCC1COC1=O  10.5 ± 0.3
OCC1=C(O)CCC1  14.0 ± 0.3
CCCC(=C=O)CO  27.7 ± 0.3